Calculated relative energies of isomers, kcal/mol (electronic energies, gas phase; best shapes found; ±0.6 kcal/mol)

| isomer | energy |
|---|---|
| CC1CC(=N)CCN1C | 0.0 |
| C=C1CNCCCN1C | 16.1 |
| C=C(C)N(C)CCC=N | 21.0 |

---

| isomer | energy |
|---|---|
| COCC/C([O-])=C/C(=O)CC1CC1 | 0.0 |
| C=C([O-])C(C(=O)CCOC)C1CC1 | 16.2 |
| [CH2-]/C=C/CC(=O)CC(=O)CCOC | 26.6 |
| [CH2-][C@H]1CC(=O)[C@@H](C(=O)CCOC)C1 | 42.1 |

---

| isomer | energy |
|---|---|
| CSN[C@H]1O[C@@H]2CNC[C@H]1C2 | 0.0 |
| CS/N=C/OC1CCCNC1 | 4.5 |
| CSN[C@@H](O)[C@@H]1CC=CNC1 | 4.6 |
| CS/N=C/[C@H]1CNC[C@@H](O)C1 | 5.0 |
| CSN[C@@H](O)[C@@H]1C=CCNC1 | 9.1 |
| C=NC[C@@H]1CC[C@@H](NSC)O1 | 14.2 |

---

| isomer | energy |
|---|---|
| CC(SC=O)C(=O)CN | 0.0 |
| C/C(SC=O)=C(\O)CN | 4.4 |
| CC(=S)C(O)(C=O)CN | 10.4 |